Lowest calculated barriers found (electronic energies, gas phase)

# N=CCC#CCN=O

| product | barrier (eV) | reaction energy (eV) |
|---|---|---|
| C=C=C(CC=N)N=O | 1.23 ± 0.09 | -0.19 ± 0.02 |
| N=CC=C=C1CN1O | 2.18 ± 0.02 | 0.63 ± 0.02 |
| N=CCC#C/C=N/O | 2.51 ± 0.02 | -0.76 ± 0.02 |
| N/C=C/C#CCN=O | 2.65 ± 0.02 | -0.14 ± 0.02 |